Isomers, calculated energies in kcal/mol (gas phase, electronic energies; best shapes found; machine-learned potential, ±0.5 kcal/mol)

isomer,energy
C[Si@@]12CC[SiH2][C@@H]1C2,0
C=C[SiH](C)C(=C)[SiH3],16
C=C[Si@@]1(C)C[C@H]1[SiH3],22
C[Si]1(CC[SiH3])C=C1,30
C=C[SiH](C)CC=[SiH2],36
C=C=[Si](C)CC[SiH3],45

---

isomer,energy
C=C(C)C(N)(/C=N\O)CF,0
CC(/C=C\NO)=C(\N)CF,1
CC(/C=C/NO)=C(/N)CF,2
CC1=C[C@@H](NO)[C@]1(N)CF,9

---

isomer,energy
CN(C=O)CC#N,0
CO/C=N/CC#N,16
C/N=C/OCC#N,18
CN1[C@@H](O)[C@@H]1C#N,31
CN1C=C=NC1O,74

---

isomer,energy
CN[PH](Br)(OC=N)C(=O)S,0
CNP1OCNOC1(S)Br,34
CNPC(S)(Br)ONC=O,50
CNPC(S)(Br)O/N=C/O,56